Computed reactions, easiest found (gas phase, electronic energies; products apart; machine-learned potential)

reaction, barrier, reaction energy (kJ/mol)
CCC(S)C(=O)C(C)=C=O -> CC[C@H]1S[C@]1(O)C(C)=C=O | 124 ± 3 | +63 ± 3
CCC(S)C(=O)C(C)=C=O -> CC[C@H]1S[C@@]1(O)C(C)=C=O | 133 ± 3 | +61 ± 3
CCC(S)C(=O)C(C)=C=O -> CC[C@H]1SC(=O)[C@H](C)C1=O | 139 ± 3 | -100 ± 3
CCC(S)C(=O)C(C)=C=O -> CCC1SC(O)=C(C)C1=O | 167 ± 3 | -74 ± 3
CCC(S)C(=O)C(C)=C=O -> CCC1(S)O/C1=C(\C)C=O | 186 ± 3 | +118 ± 3
CCC(S)C(=O)C(C)=C=O -> C/C=C/C(=O)C(C)=C=O.S | 294 ± 9 | +72 ± 3
CCC(S)C(=O)C(C)=C=O -> C=C(C=O)C(=O)C(S)CC | 312 ± 3 | +28 ± 3
CCC(S)C(=O)C(C)=C=O -> CC.CC(=C=O)C(=O)C=S | 341 ± 3 | +98 ± 3